Lowest calculated barriers found (gas phase, no zero-point energy; relative to separate molecules; from a machine-learned potential, ±3 kJ/mol)

N=C=NCB(O)O.O=COO
* N=C(NCB(O)O)OOC=O, activation energy 131 kJ/mol, ΔE -70 kJ/mol
* N=C(/N=C/B(O)O)OCOO, activation energy 231 kJ/mol, ΔE 12 kJ/mol

N=C=NCCl.O=COO
* N#CN(CCl)C(O)OO, activation energy 129 kJ/mol, ΔE -24 kJ/mol
* N=C(NCCl)OOC=O, activation energy 136 kJ/mol, ΔE -87 kJ/mol